[1,2] shift of a group, calculated barrier and reaction energy (gas phase, electronic energies; closed-shell steps only; from a machine-learned potential)

(barrier, reaction energy; kcal/mol)
C/C=C1/N[C@@H](N)[C@@H]1CC>>CC[C@H]1[C@H](N)N[C][C@@H]1C  80.5 ± 2.1  +11.6 ± 0.6
C=[N+](C)C[N+](=O)[O-]>>C=[N+](C)CON=O  63.9 ± 0.5  -13.3 ± 0.5
Cn1[c-][n+](C)cc1C1CO1>>Cc1ncc(C2CO2)n1C  59.0 ± 0.7  -34.4 ± 0.7
CC[C@@H]1CN[C@H](C)[C@H]1N=O>>CC[C@H]1C=[N+]([O-])[C@@H](C)NC1  40.5 ± 0.7  -7.8 ± 0.7
C[C@@](S)(Br)[C@H](O)F>>C[C-]([SH+]Br)C(O)F  35.9 ± 0.5  +27.3 ± 0.5
C=[N+](C)CS(C)=O>>C=[N+](C)COSC  72.7 ± 0.5  -0.4 ± 0.5
CCC(C)SCP>>C=[PH2]SC(C)CC  66.3 ± 2.1  +23.5 ± 0.5
FC1(Cl)CCCNC1>>[CH2-][NH+]1CCCC1(F)Cl  89.0 ± 2.1  +74.3 ± 0.6
CC1(C)SNN=CC1=C=O>>CC1(C)C(=C=O)C=N[NH+]1[S-]  58.5 ± 2.1  +20.9 ± 0.7